Computed reactions, easiest found (gas phase, no zero-point energy; relative to the pair in contact; products in contact; ±0.03 eV)

From COC(=O)/C=C/S(C)(=O)=O.[Br-]

| product | barrier (eV) | reaction energy (eV) |
|---|---|---|
| COC(=O)/C=C/Br.CS(=O)[O-] | 1.70 | 1.25 |

From COC(=O)/C=C/SC.[C-]#N

| product | barrier (eV) | reaction energy (eV) |
|---|---|---|
| CO/C([O-])=C\C(C#N)SC | 0.64 | -0.33 |
| C#N.COC(=O)/C=[C-]/SC | 0.80 | 0.76 |
| COC(=O)C(C#N)[CH-]SC | 1.03 | 0.67 |

From COC(=O)/C=C/C1CC1.[Br-]

| product | barrier (eV) | reaction energy (eV) |
|---|---|---|
| CO/C([O-])=C/C=C\CCBr | 1.08 | 0.75 |

From COC(=O)/C=C\SC.C[O-]

| product | barrier (eV) | reaction energy (eV) |
|---|---|---|
| CO.COC(=O)/C=[C-]\SC | 0.10 | -0.03 |
| CO.[CH2-]S/C=C\C(=O)OC | 0.32 | 0.28 |
| CO.COC([O-])=C=CSC | 0.55 | 0.23 |
| COC.COC(=O)/C=C\[S-] | 0.94 | -0.79 |

From COC(=O)/C=C/SC.C[S-]

| product | barrier (eV) | reaction energy (eV) |
|---|---|---|
| COC(=O)/C=C/[S-].CSC | 0.56 | -1.00 |
| C=S.CO/C([O-])=C/CSC | 1.13 | 0.72 |
| COC(=O)SC.[CH-]=CSC | 1.97 | 1.96 |

From COC(=O)/C=C/c1ccc(C#N)cc1.C[S-]

| product | barrier (eV) | reaction energy (eV) |
|---|---|---|
| CO/C([O-])=C\C(SC)c1ccc(C#N)cc1 | 0.06 | -0.19 |

From COC(=O)/C=C/CCO.[F-]

| product | barrier (eV) | reaction energy (eV) |
|---|---|---|
| CO/C([O-])=C/C=C/CO.F | 0.42 | 0.30 |
| CO/C([O-])=C\C(F)CCO | 0.87 | 0.70 |
| C=C/C=C(\[O-])OC.C=O.F | 1.20 | 0.93 |
| C=C/C=C(\[O-])OC.OCF | 3.13 | 0.71 |
| OCCF.[CH-]=CC(=O)OC | 3.16 | 2.73 |
| CO[C-]=O.OCC/C=C\F | 3.65 | 2.44 |

From COC(=O)/C=C\Cl.[CH2-]C#N

| product | barrier (eV) | reaction energy (eV) |
|---|---|---|
| CC#N.COC(=O)/C=[C-]\Cl | 0.43 | -0.01 |

From COC(=O)/C=C\Oc1ccccc1.O=[N+]=O

| product | barrier (eV) | reaction energy (eV) |
|---|---|---|
| COC(=O)/C=C\[O+]=C1/C=CC=CC1[N+](=O)[O-] | 0.23 | -0.28 |

From CC/C=C/C(=O)OC.C[S-]

| product | barrier (eV) | reaction energy (eV) |
|---|---|---|
| C/C=C/C=C(/[O-])OC.CS | 0.59 | 0.31 |
| CC/C=C/C(=O)[O-].CSC | 2.33 | -0.66 |

From COC(=O)/C=C\NC(C)=O.C[S-]

| product | barrier (eV) | reaction energy (eV) |
|---|---|---|
| COC(=O)/C=C\N=C(\C)[O-].CS | 0.30 | 0.16 |
| C=C([O-])N/C=C\C(=O)OC.CS | 0.82 | 0.54 |

From COC(=O)/C=C\S.[Br-]

| product | barrier (eV) | reaction energy (eV) |
|---|---|---|
| COC(=O)/C=C\Br.[SH-] | 1.79 | 1.37 |
| CBr.O=C([O-])/C=C\S | 2.82 | 0.55 |